Computed reactions and their energies (gas phase, no zero-point energy; reactants and products apart; closed-shell steps only; from a machine-learned potential)

Reactions of C[Si](C)(Cl)CC(F)F.Cl

| product | reaction energy (kcal/mol) | kind |
|---|---|---|
| C.C[Si](Cl)(Cl)CC(F)F | -23.6 ± 0.6 |  |
| CC(F)F.C[Si](C)(Cl)Cl | -25.9 ± 0.6 |  |

---

Reactions of C[Si](C)(C)Cl.S

| product | reaction energy (kcal/mol) | kind |
|---|---|---|
| C[Si](C)(C)S.Cl | +11.4 ± 0.4 |  |
| C.C[Si](C)(S)Cl | -15.7 ± 0.4 |  |
| C[SiH](C)C.SCl | +50.8 ± 0.5 |  |

---

Reactions of CC/C(C)=C/C(=N)CO

| product | reaction energy (kcal/mol) | kind |
|---|---|---|
| CC/C(C)=C/C1(N)CO1 | +16.5 ± 0.6 |  |
| C=C(/C=C(\N)CO)CC | +5.4 ± 0.6 | [1,5] hydrogen shift |
| C=O.CCC(C)C=C=N | +33.4 ± 0.6 | loss of formaldehyde |
| CC[C@H](C)[C@@H]1OCC1=N | +14.6 ± 0.7 |  |
| C=O.CC/C(C)=C/C=N | +23.2 ± 0.6 | loss of formaldehyde |

---

Reactions of CCC(F)OC(=O)OC

| product | reaction energy (kcal/mol) | kind |
|---|---|---|
| C/C=C\F.COC(=O)O | +21.4 ± 0.6 |  |
| C/C=C/OC(=O)OC.F | +19.6 ± 0.6 | loss of hydrogen fluoride |
| C/C=C/F.COC(=O)O | +22.1 ± 0.6 |  |
| COC(=O)CCC(O)F | +0.5 ± 0.6 |  |

---

Reactions of C#CN1NC1C

| product | reaction energy (kcal/mol) | kind |
|---|---|---|
| C=C=NNC=C | -21.7 ± 0.4 |  |
| C#C[N-]/[NH+]=C\C | -2.6 ± 0.4 | ring opening |

---

Reactions of O=CC1=C(F)[C@H]2N[C@@H]12

| product | reaction energy (kcal/mol) | kind |
|---|---|---|
| O=C[C@@]12N[C@@H]1C=C2F | +1.1 ± 0.6 | [1,3] shift of a group |
| O=Cc1c[nH]cc1F | -66.8 ± 0.6 | ring opening |
| OC=C=C(F)C1C=N1 | +11.2 ± 0.6 |  |
| O=C=C1CNC=C1F | -35.6 ± 0.6 |  |
| O=C[C@H]1[C@@H]2N=C[C@]12F | +2.2 ± 0.6 |  |

---

Reactions of C1CCSSNC1

| product | reaction energy (kcal/mol) | kind |
|---|---|---|
| S=NCCCCS | +37.1 ± 2.1 |  |
| C=CCCSSN | +12.7 ± 0.5 |  |

---

Reactions of NC1=C(/N=C(/F)Cl)C(O)C=C1

| product | reaction energy (kcal/mol) | kind |
|---|---|---|
| NC1=CCC(O)=C1/N=C(/F)Cl | -2.7 ± 0.8 | [1,5] hydrogen shift |
| N=C1C=C[C@H](O)/C1=N/[C@H](F)Cl | +2.6 ± 0.8 | [1,5] hydrogen shift |
| NC1=CC=C(O)C1/N=C(/F)Cl | +4.3 ± 0.8 | [1,5] hydrogen shift |
| NC1=CC(O)C=C1/N=C(/F)Cl | +1.5 ± 0.8 | [1,5] shift of a group |
| NC1=CC=CC1(O)/N=C(/F)Cl | +4.1 ± 0.8 | [1,5] shift of a group |
| NC1=C[C@H]2O[C@H]2[C@@H]1/N=C(/F)Cl | +16.1 ± 0.8 |  |
| NC1=CC=C(O)/C1=N\C(F)Cl | +3.0 ± 0.8 | [1,7] hydrogen shift |
| NC(=C=NC(F)Cl)/C=C\C=O | +27.7 ± 0.8 |  |

---

Reactions of C=C(C)OBC.CC1NN=C1S

| product | reaction energy (kcal/mol) | kind |
|---|---|---|
| CBO[C@H](C)CN1N[C@H](C)C1=S | -31.6 ± 0.8 | addition |
| CBOC(C)(C)[C@]1(S)N=N[C@H]1C | -24.0 ± 0.8 | addition |
| C=C(C)O[BH-](C)N1[NH+]=C(C)C1S | +4.6 ± 0.8 | addition |

---

Reactions of C#CCC[Si](C)(C)Cl.C=CC(=C)C

| product | reaction energy (kcal/mol) | kind |
|---|---|---|
| CC1=CCC=C(CC[Si](C)(C)Cl)C1 | -59.2 ± 0.9 | [4+2] cycloaddition |
| C=CC(C)(C)C=C=CC[Si](C)(C)Cl | -23.3 ± 0.9 | addition |
| C#CCC(C/C(C)=C\C)[Si](C)(C)Cl | -20.5 ± 0.9 | addition |
| C#CC[C@H](C[C@@H](C)C=C)[Si](C)(C)Cl | -17.1 ± 0.9 | addition |

---

Reactions of C1NOP1.SCC1=CCC1

| product | reaction energy (kcal/mol) | kind |
|---|---|---|
| SC[C@H]1CC[C@@H]1P1CNO1 | -34.5 ± 0.7 | addition |
| SCC1(P2CNO2)CCC1 | -33.0 ± 0.7 | addition |

---

Reactions of CCO.CSC[Si](C)(C)Cl

| product | reaction energy (kcal/mol) | kind |
|---|---|---|
| CCO[Si](C)(C)Cl.CSC | -26.3 ± 0.7 |  |
| C.CCO[Si](C)(Cl)CSC | -27.8 ± 0.7 |  |